Calculated relative energies of isomers, kcal/mol (gas phase, no zero-point energy; best shapes found; ±0.5 kcal/mol)

CSCOB(O)O < CCSOB(O)O < COB(O)OCS < OCSCB(O)O
0.0, 4.6, 8.9, 24.4